Lowest calculated barriers found (gas phase, no zero-point energy; reactants and products apart; machine-learned potential, ±0.6 kcal/mol)

reaction, barrier, reaction energy (kcal/mol)
CC/C(Cl)=N\Br.NC1=COOO1>>CC[C@@](Cl)(NBr)[C@H]1OOOC1=N  8.9  -34.7
COC(N)/C=C(/C)F>>C=O.CC(F)/C=C/N  46.1  11.9
COC(N)/C=C(/C)F>>C/C(F)=C/C=N.CO  52.2  12.9
COC(N)/C=C(/C)F>>CO[C@@H]1[CH-][C@](C)(F)[NH2+]1  66.4  60.1
COC(N)/C=C(/C)F>>C=C=CC(N)OC.F  71.1  28.5
COC(N)/C=C(/C)F>>C=C(F)/C=C/N.CO  71.5  15.3
COC(N)/C=C(/C)F>>C=C(C)F.CO[C]N  75.5  37.5
C/C(=C\C(=C\S)CN=N)CO>>C=C(/C=C(\C)CO)CS.N#N  15.2  -52.3